Easiest reactions found, calculated (gas phase, no zero-point energy; products apart; closed-shell steps only; from a machine-learned potential)

product, barrier, reaction energy (kcal/mol)

**CC1(F)CNCCC1(Cl)Cl**
C=C1CNCCC1(Cl)Cl.F	59 ± 1	19 ± 1
CC1=CNCCC1(Cl)Cl.F	66 ± 1	9 ± 1
CC1(F)CNCC=C1Cl.Cl	68 ± 1	17 ± 1
C=NCCC(Cl)(Cl)C(C)F	115 ± 1	21 ± 1


**C[C@H]([SiH3])[C@](C)(O)CO**
C/C=C(/C)CO.O[SiH3]	36 ± 1	-6 ± 1
C[C@@H]1[SiH2]OC[C@@]1(C)O.[H][H]	43 ± 1	-10 ± 1
CCC(C)(O)CO[SiH3]	60 ± 1	-25 ± 1
C/C([SiH3])=C(\C)CO.O	68 ± 1	15 ± 1
C=C(CO)C(C)[SiH3].O	70 ± 1	16 ± 1
CC([SiH2]O)C(C)(C)O	78 ± 1	-44 ± 1
CC(=O)C(C)[SiH3].CO	85 ± 2	11 ± 1
C.CC([SiH3])C(=O)CO	87 ± 1	5 ± 1